Lowest calculated barriers found (electronic energies, gas phase; products apart; closed-shell steps only; machine-learned potential)

O=C=CCc1ccco1

| product | barrier (kcal/mol) | reaction energy (kcal/mol) | kind |
|---|---|---|---|
| O=C1[C@@H]2C=C[C@@]3(C[C@@H]13)O2 | 55.5 ± 0.4 | +43.5 ± 0.4 |  |
| O=C/C=C/c1ccco1 | 63.5 ± 0.4 | -7.7 ± 0.4 | [1,3] hydrogen shift |
| O=C1C=C[C@@H]2OC=C[C@H]12 | 66.8 ± 0.4 | -9.0 ± 0.4 |  |
| C=Cc1ccco1.[C-]#[O+] | 71.2 ± 0.4 | -2.7 ± 0.4 | loss of carbon monoxide |
| O=C=C1CC12C=CCO2 | 79.4 ± 0.4 | +36.4 ± 0.4 |  |
| O=C=C/C=C1/C=CCO1 | 85.1 ± 0.4 | +8.8 ± 0.4 | [1,5] hydrogen shift |

CS(=O)(=O)CC(=C=O)B(O)O

| product | barrier (kcal/mol) | reaction energy (kcal/mol) | kind |
|---|---|---|---|
| C=S(=O)(O)CC(=C=O)B(O)O | 64.1 ± 0.8 | +46.3 ± 0.8 | [1,3] hydrogen shift |
| C=S1(=O)CC(B(O)O)C(=O)O1 | 66.4 ± 0.8 | +30.5 ± 0.8 |  |
| O=C1CS(=O)(=O)CC1B(O)O | 73.7 ± 0.8 | -9.0 ± 0.8 |  |
| CS(=O)(=O)/C=C\B(O)O.[C-]#[O+] | 80.3 ± 0.8 | +14.1 ± 0.8 | loss of carbon monoxide |
| CS1(=O)=CC(B(O)O)C(=O)O1 | 85.3 ± 0.8 | +37.5 ± 0.8 |  |
| COB(O)C(=C=O)CS(=O)O | 98.6 ± 0.8 | +18.9 ± 0.8 |  |